Computed reactions, easiest found (electronic energies, gas phase; reactants and products apart; closed-shell steps only)

Start: CCC(=O)C(C)(CN)OC
- C=N.CC/C(O)=C(/C)OC: energy change 37 ± 1 kcal/mol, barrier 49 ± 1 kcal/mol
- C=N.CC/C(O)=C(\C)OC: energy change 33 ± 1 kcal/mol, barrier 53 ± 1 kcal/mol
- C=O.CC/C(O)=C(/C)CN: energy change 24 ± 1 kcal/mol, barrier 60 ± 1 kcal/mol  (loss of formaldehyde)
- C/C=C(\O)C(C)(CN)OC: energy change 8 ± 1 kcal/mol, barrier 74 ± 1 kcal/mol  ([1,3] hydrogen shift)
- CCC(=O)/C(C)=C\N.CO: energy change 4 ± 1 kcal/mol, barrier 77 ± 1 kcal/mol  (loss of methanol)
- CCC(=O)C(C)(N)COC: energy change 0 ± 1 kcal/mol, barrier 82 ± 1 kcal/mol
- C=N.CCC(=O)C(C)OC: energy change 24 ± 1 kcal/mol, barrier 103 ± 1 kcal/mol

Start: C/C=C(\Br)OC(F)CC
- C/C=C\F.CCC(=O)Br: energy change 3 ± 1 kcal/mol, barrier 46 ± 1 kcal/mol
- C/C=C/F.CCC(=O)Br: energy change 4 ± 1 kcal/mol, barrier 47 ± 1 kcal/mol
- C/C=C(\Br)O/C=C/C.F: energy change 20 ± 1 kcal/mol, barrier 58 ± 1 kcal/mol  (loss of hydrogen fluoride)
- CC[C@@H](F)[C@@H](C)C(=O)Br: energy change -21 ± 1 kcal/mol, barrier 72 ± 2 kcal/mol  ([1,3] shift of a group)
- C/C=C/OC(F)(Br)CC: energy change -1 ± 1 kcal/mol, barrier 78 ± 2 kcal/mol
- CC#CBr.CCC(O)F: energy change 34 ± 1 kcal/mol, barrier 86 ± 1 kcal/mol

Start: C=C(C)O/C(=N\CCN)NO
- C=C(C)O.NCCN=C=NO: energy change 22 ± 1 kcal/mol, barrier 57 ± 1 kcal/mol
- C=C(C)O/C(=N\C)NO.C=N: energy change 23 ± 1 kcal/mol, barrier 78 ± 2 kcal/mol

Start: N=C1OCN[C@@H](N)[C@@]1(O)NO
- N[C@@H]1NCOC(=[NH2+])[C@]1([O-])NO: energy change 15 ± 1 kcal/mol, barrier 22 ± 1 kcal/mol  ([1,4] hydrogen shift)
- N=C1OCNC(N)C1=O.NO: energy change 22 ± 1 kcal/mol, barrier 47 ± 1 kcal/mol
- C=N[C@@H](N)[C@@](O)(NO)C(N)=O: energy change -7 ± 1 kcal/mol, barrier 54 ± 1 kcal/mol
- N=C1OCNC(N)/C1=N/O.O: energy change 3 ± 1 kcal/mol, barrier 59 ± 1 kcal/mol  (loss of water)
- N=CC(O)(NO)C(=N)OCN: energy change 13 ± 1 kcal/mol, barrier 71 ± 1 kcal/mol

Start: C=C(C)CON(C)C(=O)OP
- C/N=C(/O)OP.C=C(C)C=O: energy change -14 ± 1 kcal/mol, barrier 48 ± 1 kcal/mol
- C=C(C)CON(C)C1(O)OP1: energy change 29 ± 1 kcal/mol, barrier 51 ± 1 kcal/mol
- CN1OCC(C)(OP)CC1=O: energy change -9 ± 1 kcal/mol, barrier 62 ± 1 kcal/mol
- C=C(C)C(O)N(C)C(=O)OP: energy change -44 ± 1 kcal/mol, barrier 74 ± 1 kcal/mol

Start: CC1(F)CC(=S)C1
- C=C(C)F.C=C=S: energy change 26 ± 1 kcal/mol, barrier 45 ± 1 kcal/mol  (retro-[2+2] cycloaddition)
- CC1=CC(=S)C1.F: energy change 14 ± 1 kcal/mol, barrier 58 ± 1 kcal/mol  (loss of hydrogen fluoride)
- CC1(F)C=C(S)C1: energy change 6 ± 1 kcal/mol, barrier 58 ± 1 kcal/mol
- C=C1CC(=S)C1.F: energy change 21 ± 1 kcal/mol, barrier 65 ± 1 kcal/mol  (loss of hydrogen fluoride)

Start: CC1CC(C)(C)S1
- C=C(C)CC(C)S: energy change 5 ± 1 kcal/mol, barrier 54 ± 2 kcal/mol
- C=CCC(C)(C)S: energy change 6 ± 1 kcal/mol, barrier 58 ± 2 kcal/mol
- C=CC.CC(C)=S: energy change 25 ± 1 kcal/mol, barrier 58 ± 2 kcal/mol  (retro-[2+2] cycloaddition)

Start: CCC1(O)NC1=C=N
- CCC(=O)C(N)=C=N: energy change -38 ± 1 kcal/mol, barrier 30 ± 1 kcal/mol
- CC/C(O)=C(\[NH-])C#[NH+]: energy change 15 ± 2 kcal/mol, barrier 37 ± 2 kcal/mol  (ring opening)
- CCC(=O)NC=C=N: energy change -42 ± 1 kcal/mol, barrier 38 ± 1 kcal/mol
- CCC(=O)NC#CN: energy change -29 ± 1 kcal/mol, barrier 39 ± 1 kcal/mol
- CCC1=C(C#N)N1.O: energy change 15 ± 1 kcal/mol, barrier 45 ± 1 kcal/mol  (loss of water)

Start: C=C(N)/C=C(\S)CC
- CCC(=S)/C=C(\C)N: energy change -9 ± 1 kcal/mol, barrier 14 ± 1 kcal/mol  ([1,5] hydrogen shift)
- CCC1(S)C=C(N)C1: energy change 7 ± 1 kcal/mol, barrier 45 ± 1 kcal/mol  (ring closure (ring of 4))
- CC/C(S)=C/C(C)=N: energy change -8 ± 1 kcal/mol, barrier 62 ± 1 kcal/mol  ([1,3] hydrogen shift)
- C/C(N)=C\C1(S)CC1: energy change 9 ± 1 kcal/mol, barrier 73 ± 1 kcal/mol

Start: OC/C(=C/P)CF
- OCC1(CF)CP1: energy change -8 ± 1 kcal/mol, barrier 47 ± 2 kcal/mol
- C=C(C=P)CO.F: energy change 7 ± 1 kcal/mol, barrier 52 ± 1 kcal/mol  (loss of hydrogen fluoride)
- OCC(C=P)CF: energy change -2 ± 1 kcal/mol, barrier 62 ± 1 kcal/mol  ([1,3] hydrogen shift)
- C=C(CO)C(F)P: energy change 1 ± 1 kcal/mol, barrier 66 ± 1 kcal/mol  ([1,3] shift of a group)
- FCC1(CP)CO1: energy change 9 ± 1 kcal/mol, barrier 69 ± 1 kcal/mol

Start: CNC(N)(O)C(C)(O)O
- CNC(N)(O)C(C)=O.O: energy change 10 ± 1 kcal/mol, barrier 44 ± 1 kcal/mol  (loss of water)

Start: N#COc1ncon1.N=CC1=C(N)C1
- N#COC1=N[C@@H]2ON1[C@@]1(N)C[C@@]21C=N: energy change -16 ± 1 kcal/mol, barrier 10 ± 1 kcal/mol  ([4+2] cycloaddition)
- NC12CC1=CNN=C2Oc1ncon1: energy change -19 ± 1 kcal/mol, barrier 36 ± 1 kcal/mol  ([4+2] cycloaddition)
- N=CC1=CC1(N)/N=C/Oc1ncon1: energy change -21 ± 1 kcal/mol, barrier 37 ± 1 kcal/mol  (addition)